Ring closure (ring of 6), calculated reaction energy (electronic energies, gas phase; ±3 kJ/mol)

reaction energy in kJ/mol
C=C=C/C=C(\N=C)C(C)C>>C=C1C=CC(C(C)C)=NC1  -158
BC=C=C=C(Br)CON>>[BH2-]=CC1=C=C(Br)CO[NH2+]1  90
C=C(/N=N\C1=CCO1)NO>>C=C1[N-]N=C2OCC2[NH+]1O  77
C=C(/N=N\C1=CCO1)NO>>ONC1=NN=C2OCC2C1  -195